Calculated reactions, lowest barriers found (gas phase, electronic energies; reactants and products apart; closed-shell steps only; machine-learned potential)

reactant: C/C=C/[SiH](Cl)/N=C(/C)OC
product: C=C(N[SiH](Cl)/C=C/C)OC
barrier: 63 ± 1 kcal/mol
reaction energy: 4 ± 1 kcal/mol

reactant: C/C=C/[SiH](Cl)/N=C(/C)OC
product: C=C=N[SiH](Cl)/C=C/C.CO
barrier: 72 ± 1 kcal/mol
reaction energy: 31 ± 1 kcal/mol

reactant: C/C=C/[SiH](Cl)/N=C(/C)OC
product: C.C/C=C/[Si](Cl)=N/C(C)=O
barrier: 73 ± 1 kcal/mol
reaction energy: 12 ± 1 kcal/mol

reactant: C/C=C/[SiH](Cl)/N=C(/C)OC
product: C/C=C/[SiH](Cl)/N=C/C.C=O
barrier: 77 ± 1 kcal/mol
reaction energy: 22 ± 1 kcal/mol

---

reactant: CC(N)NS.CC1=C(CO)B1
product: CC(N)[N+]1(S)[BH-]2C(CO)C21C
barrier: 48 ± 1 kcal/mol
reaction energy: -8 ± 1 kcal/mol

reactant: CC(N)NS.CC1=C(CO)B1
product: B=C(CO)[C@H](C)[C@@](C)(N)NS
barrier: 49 ± 1 kcal/mol
reaction energy: 3 ± 1 kcal/mol

reactant: CC(N)NS.CC1=C(CO)B1
product: C[C@H](N)N(S)[C@]1(C)B[C@H]1CO
barrier: 52 ± 1 kcal/mol
reaction energy: 9 ± 1 kcal/mol

---

reactant: [BH3-]O/C(C)=[NH+]\OC(F)(F)F
product: BOC(C)NOC(F)(F)F
barrier: 18 ± 1 kcal/mol
reaction energy: -32 ± 1 kcal/mol

reactant: [BH3-]O/C(C)=[NH+]\OC(F)(F)F
product: CC1=[NH+]O[BH2-]O1.FC(F)F
barrier: 71 ± 1 kcal/mol
reaction energy: -31 ± 1 kcal/mol

reactant: [BH3-]O/C(C)=[NH+]\OC(F)(F)F
product: BOC(C)(F)NOC(F)F
barrier: 81 ± 1 kcal/mol
reaction energy: -27 ± 1 kcal/mol

reactant: [BH3-]O/C(C)=[NH+]\OC(F)(F)F
product: [BH3-]O/C(=[NH+]\C)OC(F)(F)F
barrier: 81 ± 1 kcal/mol
reaction energy: -37 ± 1 kcal/mol

reactant: [BH3-]O/C(C)=[NH+]\OC(F)(F)F
product: B.C.O=C=NOC(F)(F)F
barrier: 87 ± 1 kcal/mol
reaction energy: 45 ± 1 kcal/mol

---

reactant: CC#CC(=N)C(C)=N
product: C=C=C=C(N)C(C)=N
barrier: 59 ± 1 kcal/mol
reaction energy: 8 ± 1 kcal/mol

reactant: CC#CC(=N)C(C)=N
product: C=C=N.CC=C=C=N
barrier: 76 ± 1 kcal/mol
reaction energy: 46 ± 1 kcal/mol

---

reactant: CC1(C)C(=N)/C1=C(/CO)O[SiH3]
product: CC1(C)C2=C1C(CO)O[SiH2]N2
barrier: 42 ± 1 kcal/mol
reaction energy: -24 ± 1 kcal/mol

reactant: CC1(C)C(=N)/C1=C(/CO)O[SiH3]
product: CC(C)(C#N)/C=C(\CO)O[SiH3]
barrier: 69 ± 1 kcal/mol
reaction energy: -40 ± 1 kcal/mol

---

reactant: CC/C(CO)=N/O
product: C=C(CC)N=O.O
barrier: 52 ± 1 kcal/mol
reaction energy: 25 ± 1 kcal/mol

reactant: CC/C(CO)=N/O
product: CC/C(CO)=[NH+]/[O-]
barrier: 54 ± 1 kcal/mol
reaction energy: 8 ± 1 kcal/mol

reactant: CC/C(CO)=N/O
product: C/C=C(\CO)NO
barrier: 68 ± 1 kcal/mol
reaction energy: 14 ± 1 kcal/mol

reactant: CC/C(CO)=N/O
product: CCC(CO)N=O
barrier: 70 ± 1 kcal/mol
reaction energy: 17 ± 1 kcal/mol

reactant: CC/C(CO)=N/O
product: C=O.CC/C=N/O
barrier: 98 ± 1 kcal/mol
reaction energy: 22 ± 1 kcal/mol

---

reactant: CCOC(N)(F)C#N
product: CCOC(=N)C#N.F
barrier: 44 ± 1 kcal/mol
reaction energy: 8 ± 1 kcal/mol

reactant: CCOC(N)(F)C#N
product: C=C.N#CC(N)(O)F
barrier: 67 ± 1 kcal/mol
reaction energy: 19 ± 1 kcal/mol

reactant: CCOC(N)(F)C#N
product: CC=O.N=C=C(N)F
barrier: 68 ± 1 kcal/mol
reaction energy: 47 ± 1 kcal/mol

---

reactant: C#CSSNC.CP(S)CF
product: CNSS/C=C/SP(C)CF
barrier: 52 ± 1 kcal/mol
reaction energy: -37 ± 1 kcal/mol

---

reactant: CC/C(=N/S)C(=N)O
product: CC/C(N=S)=C(/N)O
barrier: 31 ± 1 kcal/mol
reaction energy: 8 ± 1 kcal/mol

reactant: CC/C(=N/S)C(=N)O
product: CC/C(=N/S)C(N)=O
barrier: 35 ± 1 kcal/mol
reaction energy: -11 ± 1 kcal/mol

reactant: CC/C(=N/S)C(=N)O
product: CCC(=C=N)N=S.O
barrier: 57 ± 1 kcal/mol
reaction energy: 44 ± 2 kcal/mol

reactant: CC/C(=N/S)C(=N)O
product: CC/C=N/S.N=C=O
barrier: 84 ± 1 kcal/mol
reaction energy: 5 ± 1 kcal/mol

---

reactant: CC[C@](N)(ON)O[C@H](C)OC
product: CCC(=N)ON.COC(C)O
barrier: 43 ± 1 kcal/mol
reaction energy: 9 ± 1 kcal/mol

reactant: CC[C@](N)(ON)O[C@H](C)OC
product: CC.COC(C)OC(=N)ON
barrier: 100 ± 1 kcal/mol
reaction energy: 10 ± 1 kcal/mol

reactant: CC[C@](N)(ON)O[C@H](C)OC
product: C=C.CO[C@@H](C)O[C@@H](N)ON
barrier: 117 ± 1 kcal/mol
reaction energy: 31 ± 1 kcal/mol

---

reactant: NC1NCCS1.[SiH3]/C=C1\CN1
product: NC/C(=C\[SiH3])NC1NCCS1
barrier: 37 ± 1 kcal/mol
reaction energy: -45 ± 1 kcal/mol

reactant: NC1NCCS1.[SiH3]/C=C1\CN1
product: [SiH3]C[C@]1(N[C@H]2NCCS2)CN1
barrier: 44 ± 1 kcal/mol
reaction energy: -28 ± 1 kcal/mol

---

reactant: C#C[C@](C)(OC)[C@H]1CSN1
product: C=C=C(C)C1CSN1.C=O
barrier: 45 ± 1 kcal/mol
reaction energy: 8 ± 1 kcal/mol